Computed barriers and reaction energies (gas phase, no zero-point energy; relative to separate molecules; products apart, ions in contact)

reactant: NNC(=S)[CH:1]1[O:2][C:3]1=O
product: NNC(=S)[CH:1]=[O:2].[O+]#[C-:3]
bonds: broken C1–C3, O2–C3
barrier: 23.8 ± 0.6 kcal/mol
reaction energy: -13.8 ± 0.6 kcal/mol

reactant: N[NH:1]C(C1OC1=O)=[S:2]
product: N/[N:1]=C(\C1OC1=O)[SH:2]
bonds: broken N1–H3; formed S2–H3
barrier: 41.1 ± 0.6 kcal/mol
reaction energy: 11.8 ± 0.6 kcal/mol

reactant: NNC(=[S:1])[CH:2]1C(=[O:4])[O:3]1
product: NNc1[s:1][o:4]c(=[O:3])[cH:2]1
bonds: broken C2–O3; formed S1–O4
barrier: 44.8 ± 2.2 kcal/mol
reaction energy: -16.0 ± 0.6 kcal/mol

reactant: C=C1CC[CH:1]=C1/N=[CH:2]/F
product: C=C1CC[C@H:1]2C1=N[C@@H:2]2F
bonds: formed C1–C2
barrier: 42.5 ± 0.6 kcal/mol
reaction energy: 23.3 ± 0.6 kcal/mol

reactant: C=C1CC[CH:1]=C1/N=[CH:2]/F
product: C=C1CC[CH2:1]/C1=N/[C:2]F
bonds: broken C2–H3; formed C1–H3
barrier: 58.6 ± 0.6 kcal/mol
reaction energy: 34.3 ± 0.6 kcal/mol

reactant: F/C(Cl)=C\[SH:1].O=[N:2]CN1ON1S
product: F/C(Cl)=C\[S-:1].O=[NH+:2]CN1ON1S
bonds: broken S1–H3; formed H3–N2
barrier: 11.7 ± 0.9 kcal/mol
reaction energy: -1.6 ± 0.9 kcal/mol

reactant: F/[C:1](Cl)=[CH:2]\S.SN1ON1[CH2:4]N=[O:3]
product: F[C@@H:1](Cl)[C@@H:2](S)[O:3]/N=[CH:4]/N1ON1S
bonds: broken C4–H5; formed C1–H5, C2–O3
barrier: 34.3 ± 0.9 kcal/mol
reaction energy: -33.1 ± 0.8 kcal/mol

reactant: C[C:3](C)([CH2:2][BH2:1])[Cl:4]
product: C[C:3](C)=[CH2:2].[BH2:1][Cl:4]
bonds: broken B1–C2, C3–Cl4; formed B1–Cl4
barrier: 9.1 ± 0.4 kcal/mol
reaction energy: -1.9 ± 0.4 kcal/mol

reactant: B[CH2:1][C:2](C)(C)[Cl:3]
product: B[CH:1]=[C:2](C)C.[ClH:3]
bonds: broken C1–H4, C2–Cl3; formed Cl3–H4
barrier: 44.0 ± 0.4 kcal/mol
reaction energy: 15.7 ± 0.4 kcal/mol

reactant: FC1SSN[NH:3]1.N/[CH:1]=C/C#[CH:2]
product: N[C@H:1](C=C=[CH2:2])[N:3]1NSS[C@H]1F
bonds: broken N3–H4; formed C1–N3, C2–H4
barrier: 39.2 ± 0.8 kcal/mol
reaction energy: -14.9 ± 0.8 kcal/mol

reactant: N1=[C:3]([O:2][OH:1])[CH2:4]1
product: [N+](=[C:3]=[O:2])=[CH2:4].[OH-:1]
bonds: broken O1–O2, C3–C4
barrier: 13.8 ± 2.0 kcal/mol
reaction energy: -15.6 ± 2.0 kcal/mol

reactant: N1=[C:3]([O:2][OH:1])[CH2:4]1
product: N([C:3]([OH:1])=[O:2])=[CH2:4]
bonds: broken O1–O2, C3–C4; formed O1–C3
barrier: 20.8 ± 2.0 kcal/mol
reaction energy: -108.3 ± 0.3 kcal/mol

reactant: CCC1=C[N:1](O)[CH:2]1C
product: CCC(/C=[N:1]/O)=[CH:2]\C
bonds: broken N1–C2
barrier: 19.1 ± 0.6 kcal/mol
reaction energy: -24.4 ± 0.6 kcal/mol

reactant: CCC1=C[N:1](O)[CH:2]1C
product: CCC(/C=[N:1]/O)=[CH:2]/C
bonds: broken N1–C2
barrier: 21.7 ± 0.6 kcal/mol
reaction energy: -23.4 ± 0.6 kcal/mol

reactant: CC[C:1]1=CN([OH:2])C1C
product: CC[C@H:1]1C=[N+]([O-:2])[C@H]1C
bonds: broken O2–H3; formed C1–H3
barrier: 65.7 ± 0.6 kcal/mol
reaction energy: -8.9 ± 0.6 kcal/mol

reactant: C[CH:2](C(C#CN)=[CH2:1])[S:3][CH3:4]
product: C/[CH:2]=C(\C#CN)[CH3:1].[S:3]=[CH2:4]
bonds: broken C2–S3, C4–H5; formed C1–H5
barrier: 40.7 ± 0.6 kcal/mol
reaction energy: 25.0 ± 0.6 kcal/mol

reactant: C[CH:2](C(C#CN)=[CH2:1])[S:3][CH3:4]
product: C/[CH:2]=C(/C#CN)[CH3:1].[S:3]=[CH2:4]
bonds: broken C2–S3, C4–H5; formed C1–H5
barrier: 42.2 ± 0.6 kcal/mol
reaction energy: 27.0 ± 0.7 kcal/mol

reactant: CC(S[CH3:3])C(C#[C:2]N)=[CH2:1]
product: CC1S[CH2:3][CH2:1]C1=C=[CH:2]N
bonds: broken C3–H4; formed C1–C3, C2–H4
barrier: 61.1 ± 2.1 kcal/mol
reaction energy: -17.9 ± 0.6 kcal/mol

reactant: C=[C:1](C#[C:2]N)[CH:3](SC)[CH3:4]
product: C=[C:1]=C=[CH:2]N.CS[CH:3]=[CH2:4]
bonds: broken C1–C3, C4–H5; formed C2–H5
barrier: 64.6 ± 0.7 kcal/mol
reaction energy: 30.5 ± 0.6 kcal/mol

reactant: CSC(C)C(C#C[NH2:2])=[CH2:1]
product: CSC(C)C(=C=C=[NH:2])[CH3:1]
bonds: broken N2–H3; formed C1–H3
barrier: 66.6 ± 0.6 kcal/mol
reaction energy: -0.2 ± 0.6 kcal/mol